Computed activation energies (gas phase, no zero-point energy; relative to separate molecules; closed-shell steps only)

COCCC(=O)Cl.N
→ COCCC(N)=O.Cl: barrier 64 ± 2 kJ/mol
→ COCCC(N)(O)Cl: barrier 150 ± 2 kJ/mol

C#CCCC(=O)Cl.CO
→ C#CCCC(=O)OC.Cl: barrier 68 ± 3 kJ/mol
→ OC/C=C1/CCC1(O)Cl: barrier 315 ± 3 kJ/mol

CC(C)(C)[NH+]=C=NCF
→ C=NC#[N+]C(C)(C)C.F: barrier 256 ± 3 kJ/mol
→ CC(C)(C)/[NH+]=C/N=C/F: barrier 276 ± 3 kJ/mol
→ C.CC(C)=[N+]=C=NCF: barrier 295 ± 3 kJ/mol

C1=CCC=C1.CSCC(=O)Cl
→ CSCC(=O)[C@@H]1CC=C[C@@H]1Cl: barrier 121 ± 3 kJ/mol
→ CSCC(=O)[C@@H]1C=C[C@H](Cl)C1: barrier 145 ± 3 kJ/mol
→ CS/C=C(\Cl)OC1C=CCC1: barrier 155 ± 3 kJ/mol
→ CS/C=C(/Cl)OC1CC=CC1: barrier 178 ± 3 kJ/mol
→ CS/C=C(\Cl)OC1CC=CC1: barrier 179 ± 3 kJ/mol

CCO[C@@]1(C)OCC[C@@H]1Br
→ Br.CCOC1(C)C=CCO1: barrier 241 ± 3 kJ/mol
→ C=C1OCCC1Br.CCO: barrier 275 ± 3 kJ/mol
→ C=C[C@H](Br)[C@](C)(O)OCC: barrier 360 ± 3 kJ/mol

COC(=S)N1CCC1(F)Cl
→ COC(=S)N1CC=C1F.Cl: barrier 185 ± 3 kJ/mol
→ CO/C(S)=N/C/C=C(/F)Cl: barrier 279 ± 9 kJ/mol
→ COC1=NC(F)(Cl)CCS1: barrier 287 ± 3 kJ/mol
→ C=CC(F)(Cl)/N=C(\S)OC: barrier 294 ± 9 kJ/mol
→ COC(=S)/N=C(\F)CCCl: barrier 323 ± 3 kJ/mol
→ COC1=NCCC(F)(Cl)S1: barrier 357 ± 9 kJ/mol
→ COC(S)(Cl)N1CC=C1F: barrier 373 ± 3 kJ/mol
→ COC(F)(Cl)CCN=C=S: barrier 396 ± 9 kJ/mol

NC1(N)CNS[SiH2][SiH2]1
→ NC1([NH3+])CNS[SiH2][SiH-]1: barrier 220 ± 2 kJ/mol
→ N.N=C1CNS[SiH2][SiH2]1: barrier 239 ± 2 kJ/mol
→ NC1(N)CN[SiH2]S[SiH2]1: barrier 258 ± 9 kJ/mol
→ NC(N)(C=[NH2+])[SiH2][SiH2][S-]: barrier 294 ± 2 kJ/mol

C=C/C=C/OC.CC(=O)NCC(=O)Cl
→ CO/C=C/C(C)N(CC(=O)Cl)C(C)=O: barrier 221 ± 4 kJ/mol
→ COC=C=CCC(C)(O)NCC(=O)Cl: barrier 258 ± 4 kJ/mol

N#COCC1CC1
→ C=C1CC1.N=C=O: barrier 182 ± 2 kJ/mol
→ C=CCCN=C=O: barrier 187 ± 2 kJ/mol
→ C=C1CC1.N#CO: barrier 283 ± 2 kJ/mol
→ C=CCCOC#N: barrier 290 ± 2 kJ/mol
→ CC/C=C/OC#N: barrier 334 ± 9 kJ/mol
→ N=C1OC[C@@H]2C[C@H]12: barrier 363 ± 2 kJ/mol
→ C=C(C)COC#N: barrier 447 ± 2 kJ/mol

CC(=O)Cl.CP(C)C
→ CC(=O)[P+](C)(C)C.[Cl-]: barrier 24 ± 2 kJ/mol
→ CC(=O)CP(C)C.Cl: barrier 237 ± 2 kJ/mol

O=C(Cl)CO.O=CO
→ O=COC(O)(Cl)CO: barrier 59 ± 2 kJ/mol
→ O=C(CO)OC(O)Cl: barrier 119 ± 2 kJ/mol
→ O=C(Cl)COC(O)O: barrier 162 ± 2 kJ/mol
→ O=C(O)CO.O=CCl: barrier 170 ± 2 kJ/mol
→ O/C=C(/Cl)OC(O)O: barrier 178 ± 2 kJ/mol
→ Cl.O=C(O)C(=O)CO: barrier 234 ± 2 kJ/mol

CCO.O=C(Cl)CC(F)(F)F
→ CCOC(=O)CC(F)(F)F.Cl: barrier 71 ± 3 kJ/mol